Calculated reaction energies (gas phase, electronic energies; products apart; closed-shell steps only; from a machine-learned potential, ±0.7 kcal/mol)

reaction, reaction energy (kcal/mol)
CCC([SiH3])c1ccccc1 >> [SiH3][C@@H]1CC[C@@H]2C=CCC=C12  20
C#C[C@@H](c1ccccc1)[C@@H]1CO1 >> C#C/C(=C/CO)c1ccccc1  -14
C#C[C@@H](c1ccccc1)[C@@H]1CO1 >> C#CC(C(C)=O)c1ccccc1  -29
C#C[C@@H](c1ccccc1)[C@@H]1CO1 >> C#CC(CC=O)c1ccccc1  -22
NC(CO)c1ccccc1 >> C=O.N/C=C1\C=CC=CC1  49
NC(CO)c1ccccc1 >> C=C(N)c1ccccc1.O  6
NC(CO)c1ccccc1 >> N[C@@H]1CO[C@H]2CC=CC=C12  27
NC(CO)c1ccccc1 >> C=O.NCc1ccccc1  23
NC(CO)c1ccccc1 >> CO.N=Cc1ccccc1  20
c1ccc(Cc2ccncc2)cc1 >> C1=C[C@@H]2[C@H](C=C1)[C@H]2c1ccncc1  34
c1ccc(Cc2ccncc2)cc1 >> C1=C/C(=C\c2ccccc2)CC=N1  27
c1ccc(Cc2ccncc2)cc1 >> C1=NC2C=C(C1)Cc1ccccc12  61
c1ccc(Cc2ccncc2)cc1 >> C1=CC2C=C(C1)Cc1ccncc12  63